Easiest reactions found, calculated (electronic energies, gas phase; products apart; ±0.7 kcal/mol)

reaction, barrier, reaction energy (kcal/mol)
CC(C)C#COCN=O>>C=NOC(=C=O)C(C)C  26.0  -37.0
CC(C)C#COCN=O>>CC(C)C(=C=O)N1CO1  55.1  -29.2
CC(C)C#COCN=O>>CC(C)=C[C]OCN=O  66.0  12.4
NC1=NCC2=C(Cl)C1CO2>>C=C1OCC=C1Cl.N#CN  29.9  -16.2
NC1=NCC2=C(Cl)C1CO2>>N=C1NCC2=C(Cl)C1CO2  49.0  3.9
NC1=NCC2=C(Cl)C1CO2>>NC1=NC=C=C(Cl)C1CO  78.3  3.5